Calculated start, saddle point and product (gas phase, no zero-point energy; ±0.03 eV)

CO/C=C/C(C)=C(\N)Cl → CO/C=C/C(C)=C=N.Cl (loss of hydrogen chloride)

Start (Å)
C -0.005 1.251 -3.341
O 0.543 1.328 -2.037
C -0.060 0.507 -1.138
C 0.458 0.324 0.084
C -0.131 -0.546 1.091
C -1.287 -1.413 0.700
C 0.393 -0.529 2.332
N 1.441 0.293 2.757
Cl -0.140 -1.614 3.578
H 0.523 1.981 -3.946
H -1.070 1.490 -3.330
H 0.138 0.255 -3.765
H -0.981 0.039 -1.469
H 1.392 0.826 0.303
H -2.140 -0.804 0.393
H -1.018 -2.049 -0.146
H -1.607 -2.049 1.518
H 1.368 1.237 2.408
H 1.551 0.293 3.758

Saddle point (Å), 1.75 eV above the start
C 0.202 0.786 -3.654
O 0.741 1.068 -2.368
C 0.095 0.465 -1.352
C 0.533 0.575 -0.092
C -0.165 -0.058 1.020
C -1.392 -0.904 0.821
C 0.345 0.025 2.222
N 0.879 0.420 3.299
Cl 0.412 -2.333 3.436
H 0.786 1.357 -4.365
H -0.843 1.092 -3.709
H 0.286 -0.277 -3.882
H -0.794 -0.100 -1.612
H 1.430 1.143 0.107
H -2.205 -0.302 0.419
H -1.156 -1.702 0.117
H -1.686 -1.365 1.758
H 0.585 1.277 3.746
H 1.312 -0.350 3.837

Product (Å), 0.75 eV from the start
C 0.305 0.719 -3.711
O 0.773 1.073 -2.420
C 0.029 0.559 -1.410
C 0.452 0.608 -0.141
C -0.337 0.094 0.971
C -1.681 -0.543 0.736
C 0.118 0.197 2.201
N 0.607 0.145 3.333
Cl 2.128 -2.533 4.168
H 0.945 1.227 -4.425
H -0.727 1.043 -3.852
H 0.371 -0.359 -3.866
H -0.924 0.129 -1.694
H 1.418 1.047 0.068
H -2.357 0.157 0.243
H -1.574 -1.418 0.094
H -2.135 -0.860 1.670
H 0.419 0.953 3.923
H 1.539 -1.415 3.860

Changing bonds at start, saddle and product (Å; atoms numbered as listed): C7-Cl9 1.74, 2.65, 3.92; N8-H19 1.01, 1.03, 1.89; Cl9-H19 2.55, 2.21, 1.30